Calculated reaction energies (gas phase, electronic energies; reactants and products apart; closed-shell steps only)

reaction, reaction energy (kcal/mol)
CO[C@](C)(CO)[C@@H](O)F>>COC(C)(C=O)CO.F,+11.6 ± 0.6
CO[C@](C)(CO)[C@@H](O)F>>CO[C@@](F)(CO)[C@@H](C)O,-2.6 ± 0.6
CO[C@](C)(CO)[C@@H](O)F>>C=C(CO)C(O)F.CO,+19.3 ± 0.6
CO[C@](C)(CO)[C@@H](O)F>>C/C(CO)=C(/O)F.CO,+18.4 ± 0.6
CO[C@](C)(CO)[C@@H](O)F>>COC[C@@](C)(O)[C@@H](O)F,-3.3 ± 0.6
CO[C@](C)(CO)[C@@H](O)F>>COC(C)CO.O=CF,+8.5 ± 0.6
CCC1CCO/C(=C(/N)S)O1>>CCC1CCO/C(=C(/[NH3+])[S-])O1,+20.1 ± 0.8
CCC1CCO/C(=C(/N)S)O1>>CCC(O)CCO[C]C(=N)S,+53.4 ± 0.8
CCC1CCO/C(=C(/N)S)O1>>CCC1CCO/C(=C(/[NH-])[SH2+])O1,+67.8 ± 0.8
COC(C)(C)OS>>CC(C)=[O+][S-].CO,+34.7 ± 0.5
COC(C)(C)OS>>CC(C)(O)OCS,-19.7 ± 0.5
CCN(C)/C(O)=C/OC>>CC[NH+](C)/C([O-])=C/OC,+17.4 ± 0.6
CCN(C)/C(O)=C/OC>>C/N=C(\O)COC.C=C,+10.8 ± 0.6
CCN(C)/C(O)=C/OC>>C/N=C(/O)COC.C=C,+12.8 ± 0.6
C=C(O)SOC.CC(=N)C1=CC1>>COSC(=O)C[C@H]1C[C@@H]1C(C)=N,-67.2 ± 0.8
C=C(O)SOC.CC(=N)C1=CC1>>C=C(OC1(C(C)=N)CC1)SOC,-39.9 ± 0.8
C=C/C=C/C(N=N)(OC)OC>>C=CCC=C(OC)OC.N#N,-49.2 ± 0.8
C=C/C=C/C(N=N)(OC)OC>>C=C/C=C/[C]OC.CO.N#N,+15.9 ± 0.8
C=C/C=C/C(N=N)(OC)OC>>C=CC/C=C(/N=N)OC.C=O,+19.8 ± 0.8
CCCSC/C=N/C>>C=CNC.CCC=S,+25.2 ± 0.6
CCCSC/C=N/C>>CCCS/C=C/NC,+2.7 ± 0.6
CCCSC/C=N/C>>C/N=C/CS.C=CC,+23.9 ± 0.6
CCCSC/C=N/C>>CN[C@H]1CSC[C@@H]1C,-11.4 ± 0.6
CCCSC/C=N/C>>C/N=C/CSC(C)C,-1.6 ± 0.6
CNC(C)C(N)=C=O>>C/C=N\C.NC#CO,+50.3 ± 0.6
CNC(C)C(N)=C=O>>C[C@H]1N(C)[C@]1(N)C=O,+2.2 ± 0.6
CNC(C)C(N)=C=O>>C[C@H]1[C@H](N)C(=O)N1C,-24.7 ± 0.6
CNC(C)C(N)=C=O>>C/C=C(/N)C=O.C=N,+6.6 ± 0.6
CNC(C)C(N)=C=O>>C.C/N=C/C(N)=C=O,+9.0 ± 0.6
CN(C)N(C)C=O>>C/N=C/O.C=NC,+7.7 ± 0.5
CN(C)N(C)C=O>>C/N=C\O.C=NC,+11.2 ± 0.5
CN(C)N(C)C=O>>CO/C=N/N(C)C,+16.1 ± 0.5
CN(C)N(C)C=O>>CN1CC(O)N1C,+23.1 ± 0.5
CCN1OO1>>CC[N+](=O)[O-],-76.1 ± 0.4
NC1CC=COCC1>>C=CC(N)CCC=O,+1.3 ± 0.6
NC1CC=COCC1>>C=CCOCCC=N,+17.9 ± 0.6
NC1CC=COCC1>>N[C@H]1CC[C@@H](C=O)C1,-15.5 ± 0.6
NC1CC=COCC1>>[NH3+]C1[CH-]COC=CC1,+66.7 ± 0.6
NC1CC=COCC1>>N[C@]12CCOC[C@@H]1C2,+40.2 ± 0.6
NC1CC=COCC1>>C1C[C@H]2C[C@@H](CO1)N2,+9.6 ± 0.6
NC1CC=COCC1>>C/C=C\OCCC=N,+11.8 ± 0.6
CC1(CF)CC1.N=CON>>CC1([C@H](F)[C@@H](N)ON)CC1,-13.9 ± 0.7